Lowest calculated barriers found (electronic energies, gas phase; reactants and products apart; closed-shell steps only)

From C#CCC=C.C=[O+][O-]
* C#CCC1COOC1, barrier -1 ± 1 kJ/mol; energy change -274 ± 1 kJ/mol  ([3+2] cycloaddition)
* C=CCC1=CCOO1, barrier 4 ± 1 kJ/mol; energy change -333 ± 1 kJ/mol  ([3+2] cycloaddition)
* C=CCC1=COOC1, barrier 11 ± 2 kJ/mol; energy change -322 ± 1 kJ/mol  ([3+2] cycloaddition)

* * *

From CC(=O)CCC(=O)CF
* CC1(O)CC=C(CF)O1, barrier 180 ± 3 kJ/mol; energy change 32 ± 3 kJ/mol
* CC1=CCC(O)(CF)O1, barrier 191 ± 3 kJ/mol; energy change 25 ± 3 kJ/mol
* CC1(O)CC/C(=C\F)O1, barrier 208 ± 3 kJ/mol; energy change 37 ± 3 kJ/mol
* C=C(O)CCC(=O)CF, barrier 293 ± 3 kJ/mol; energy change 50 ± 3 kJ/mol  ([1,3] hydrogen shift)
* CC(=O)CC/C(O)=C\F, barrier 295 ± 3 kJ/mol; energy change 47 ± 3 kJ/mol  ([1,3] hydrogen shift)

* * *

From C#CO.O
* C=C(O)O, barrier 194 ± 1 kJ/mol; energy change -184 ± 1 kJ/mol  (addition)
* O/C=C/O, barrier 212 ± 1 kJ/mol; energy change -132 ± 1 kJ/mol  (addition)

* * *

From ClCCN1CCS1
* SCC/N=C/CCl, barrier 169 ± 9 kJ/mol; energy change -74 ± 2 kJ/mol
* C=CN1CCS1.Cl, barrier 269 ± 2 kJ/mol; energy change 66 ± 2 kJ/mol  (loss of hydrogen chloride)

* * *

From O=C(O)C(=O)CCC(=O)C(=O)O
* O=C(O)C1=CCC(=O)C(O)(O)O1, barrier 179 ± 2 kJ/mol; energy change 25 ± 2 kJ/mol
* O=C(O)C1=CCC(O)(C(=O)O)O1, barrier 197 ± 2 kJ/mol; energy change -8 ± 2 kJ/mol
* C=CC(=O)C(=O)O.O=CC(=O)O, barrier 358 ± 9 kJ/mol; energy change 110 ± 2 kJ/mol
* O=C=CCC(=O)C(=O)O.O=CO, barrier 390 ± 2 kJ/mol; energy change 114 ± 2 kJ/mol  (loss of formic acid)

* * *

From COC1O[SiH2]PC1=O
* COC1O[SiH2]P=C1O, barrier 207 ± 2 kJ/mol; energy change -1 ± 2 kJ/mol  ([1,3] hydrogen shift)
* C=O.OC1=CO[SiH2]P1, barrier 242 ± 2 kJ/mol; energy change 107 ± 2 kJ/mol  (loss of formaldehyde)
* COC(C=O)O[SiH]=P, barrier 242 ± 3 kJ/mol; energy change 96 ± 2 kJ/mol
* COC(=O)C(=O)P[SiH3], barrier 281 ± 2 kJ/mol; energy change 82 ± 2 kJ/mol
* COC1=C(O)P[SiH2]O1, barrier 338 ± 2 kJ/mol; energy change 37 ± 2 kJ/mol  ([1,3] hydrogen shift)
* C.O=C1O[SiH2]PC1=O, barrier 424 ± 2 kJ/mol; energy change -33 ± 2 kJ/mol  (loss of methane)

* * *

From C#CCN.c1c[nH]cn1
* NCC1=C[C@@H]2C=N[C@H]1N2, barrier 132 ± 3 kJ/mol; energy change -30 ± 3 kJ/mol  ([4+2] cycloaddition)
* C=C(CN)C1C=NC=N1, barrier 201 ± 3 kJ/mol; energy change -90 ± 3 kJ/mol  (addition)
* NC/C=C/C1C=NC=N1, barrier 220 ± 3 kJ/mol; energy change -83 ± 3 kJ/mol  (addition)
* NC/C=C/n1ccnc1, barrier 303 ± 3 kJ/mol; energy change -145 ± 3 kJ/mol  (addition)

* * *

From FC(F)c1cccc(CCl)c1
* C=C1C=CC(Cl)C(C(F)F)=C1, barrier 293 ± 3 kJ/mol; energy change 103 ± 3 kJ/mol  ([1,5] shift of a group)
* FC(F)=C1C=CCC(CCl)=C1, barrier 414 ± 3 kJ/mol; energy change 122 ± 3 kJ/mol  ([1,5] hydrogen shift)
* F/C=C1\C=CC(F)C(CCl)=C1, barrier 425 ± 3 kJ/mol; energy change 133 ± 3 kJ/mol  ([1,5] shift of a group)